Easiest reactions found, calculated (gas phase, no zero-point energy; reactants and products apart; closed-shell steps only; machine-learned potential)

{
 "reactant": "COC(=O)C(C)C(C)C",
 "reactions_kj_mol": [
  {
   "product": "CO/C(O)=C(\\C)C(C)C",
   "reaction_energy": 122,
   "barrier": 327,
   "error": 2,
   "type": "[1,3] hydrogen shift"
  }
 ]
}

{
 "reactant": "CC[C@@H](O)N(C)[C@@H](C)NC",
 "reactions_kj_mol": [
  {
   "product": "CCC=O.CNC(C)NC",
   "reaction_energy": 64,
   "barrier": 235,
   "error": 3
  },
  {
   "product": "C/C=N/C.CCC(O)NC",
   "reaction_energy": 61,
   "barrier": 276,
   "error": 3
  },
  {
   "product": "CC.CNC(C)N(C)C=O",
   "reaction_energy": -5,
   "barrier": 337,
   "error": 3,
   "type": "loss of ethane"
  },
  {
   "product": "C.CCC(O)N(C)/C=N/C",
   "reaction_energy": 25,
   "barrier": 354,
   "error": 9,
   "type": "loss of methane"
  }
 ]
}

{
 "reactant": "NCC/C(N)=N\\CN",
 "reactions_kj_mol": [
  {
   "product": "N=C(CCN)NCN",
   "reaction_energy": -12,
   "barrier": 190,
   "error": 2,
   "type": "[1,3] hydrogen shift"
  },
  {
   "product": "C=C(N)NCN.C=N",
   "reaction_energy": 123,
   "barrier": 220,
   "error": 2
  },
  {
   "product": "C=N/C(N)=C/CN.N",
   "reaction_energy": 93,
   "barrier": 231,
   "error": 2,
   "type": "loss of ammonia"
  },
  {
   "product": "C=C/C(N)=N\\CN.N",
   "reaction_energy": 62,
   "barrier": 262,
   "error": 2,
   "type": "loss of ammonia"
  },
  {
   "product": "C=C(N)/N=C/N.CN",
   "reaction_energy": 72,
   "barrier": 323,
   "error": 2,
   "type": "loss of methylamine"
  },
  {
   "product": "CCN.N=C=NCN",
   "reaction_energy": 90,
   "barrier": 411,
   "error": 2
  }
 ]
}

{
 "reactant": "CC1=CS/C1=C\\F",
 "reactions_kj_mol": [
  {
   "product": "CC(=C=CF)C=S",
   "reaction_energy": 43,
   "barrier": 150,
   "error": 2,
   "type": "ring opening"
  }
 ]
}

{
 "reactant": "C[C@@H]1C[C@@]1(CN)SCN",
 "reactions_kj_mol": [
  {
   "product": "C=N.C[C@@H]1C[C@]1(S)CN",
   "reaction_energy": 95,
   "barrier": 216,
   "error": 3
  },
  {
   "product": "CCC/C(=C/N)SCN",
   "reaction_energy": -50,
   "barrier": 281,
   "error": 9
  },
  {
   "product": "C[C@@H]1C[C@@]1(CN)[NH2+]C[S-]",
   "reaction_energy": 99,
   "barrier": 303,
   "error": 3,
   "type": "[1,3] shift of a group"
  },
  {
   "product": "C[C@@]1(CN)C[C@@H]1SCN",
   "reaction_energy": 9,
   "barrier": 490,
   "error": 3
  }
 ]
}

{
 "reactant": "CC(N)=C=CF.CN1CSC1=O",
 "reactions_kj_mol": [
  {
   "product": "CC(=N)/C(=C\\F)C(=O)N(C)CS",
   "reaction_energy": -129,
   "barrier": 90,
   "error": 4
  },
  {
   "product": "CC(=C=CF)NC(=O)N(C)CS",
   "reaction_energy": -72,
   "barrier": 136,
   "error": 4
  },
  {
   "product": "CNCSC(=O)NC(C)=C=CF",
   "reaction_energy": -60,
   "barrier": 198,
   "error": 4
  },
  {
   "product": "CN1CS[C@@H]1O[C@@](C)(N)C#CF",
   "reaction_energy": 154,
   "barrier": 283,
   "error": 4,
   "type": "addition"
  }
 ]
}